Lowest calculated barriers found (gas phase, electronic energies; products apart; closed-shell steps only; machine-learned potential)

Reactions of O=C1OCC(Cl)O1
1. O=CCOC(=O)Cl; activation energy 51.8 ± 0.6 kcal/mol, ΔE = 13.3 ± 0.5 kcal/mol
2. Cl.O=c1occo1; activation energy 56.2 ± 0.5 kcal/mol, ΔE = 16.8 ± 0.5 kcal/mol
3. O=C=O.O=CCCl; activation energy 56.2 ± 0.5 kcal/mol, ΔE = -3.9 ± 0.5 kcal/mol
4. ClC1CO1.O=C=O; activation energy 77.4 ± 0.5 kcal/mol, ΔE = 17.1 ± 0.5 kcal/mol
5. O=COCC(=O)Cl; activation energy 83.1 ± 0.5 kcal/mol, ΔE = 4.4 ± 0.5 kcal/mol
6. O=COC(Cl)C=O; activation energy 92.4 ± 0.5 kcal/mol, ΔE = 18.7 ± 0.5 kcal/mol
Reactions of CC1=C(S)N=NC1
1. CC1C=NN=C1S; activation energy 27.8 ± 0.5 kcal/mol, ΔE = -3.8 ± 0.5 kcal/mol
2. Cc1c[nH]nc1S; activation energy 28.6 ± 0.5 kcal/mol, ΔE = -24.3 ± 0.5 kcal/mol
3. C=C1CN=NC1=S.[H][H]; activation energy 59.0 ± 0.5 kcal/mol, ΔE = 37.7 ± 0.5 kcal/mol
4. C=C1CNN=C1S; activation energy 85.8 ± 0.6 kcal/mol, ΔE = 1.9 ± 0.5 kcal/mol
Reactions of NCC1(N)CC=C=NO1
1. C=CC#N.NCC(N)=O; activation energy 1.7 ± 0.6 kcal/mol, ΔE = -77.6 ± 0.6 kcal/mol
Reactions of N[C@H]1C[C@@H](O)CON1
1. N=CCC(O)CON; activation energy 58.7 ± 0.6 kcal/mol, ΔE = 14.0 ± 0.6 kcal/mol
2. NC(N)CC(O)C=O; activation energy 62.0 ± 2.1 kcal/mol, ΔE = -31.7 ± 0.6 kcal/mol
3. N[C@H]1C[C@@H](O)[CH-]O[NH2+]1; activation energy 74.0 ± 0.6 kcal/mol, ΔE = 73.4 ± 0.6 kcal/mol
4. NC1C=CCON1.O; activation energy 75.1 ± 0.6 kcal/mol, ΔE = 15.0 ± 0.6 kcal/mol
5. NC1CC=CON1.O; activation energy 75.4 ± 0.6 kcal/mol, ΔE = 11.8 ± 0.6 kcal/mol
6. CC(N)NOCC=O; activation energy 91.5 ± 0.6 kcal/mol, ΔE = 12.4 ± 0.6 kcal/mol